Hydrogen transfer between molecules, calculated barrier and reaction energy (electronic energies, gas phase; relative to the pair in contact; products in contact)

barrier, reaction energy in kJ/mol
C#CCN.[NH4+] | C#CC[NH3+].N | 3 ± 1 | -7 ± 1
C#CC(F)(F)F.CC(=O)[O-] | CC(=O)O.[C-]#CC(F)(F)F | 11 ± 3 | +8 ± 3
C#CCC#N.C=C[O-] | C#C[CH-]C#N.CC=O | 56 ± 2 | -32 ± 2
C#CCc1ccccc1.C=C[O-] | C#C[CH-]c1ccccc1.C=CO | 36 ± 2 | +16 ± 2
C#CC.C[O-] | C#C[CH2-].CO | 14 ± 1 | -3 ± 1
C#CCC.[CH2-]C#N | C#CC[CH2-].CC#N | 128 ± 2 | +125 ± 2
C#CCO.C=C[O-] | CC=O.[CH-]=C=CO | 152 ± 1 | +105 ± 2
C#CCC(C)=O.[CH2-]C#N | C#CCC(=C)[O-].CC#N | 40 ± 3 | -49 ± 3